Calculated reaction path (gas phase, no zero-point energy; machine-learned potential, ±0.02 eV)

C=C(CO/C=C\C=O)C(=O)O → C=C(CC(C=O)C=O)C(=O)O ([3,3] sigmatropic shift)

19
reactant, positions in Å
C 2.114 -0.963 -0.638
C 1.329 0.093 -0.873
C 0.992 1.108 0.175
O -0.366 0.962 0.607
C -0.584 -0.075 1.421
C -1.801 -0.455 1.847
C 0.745 0.344 -2.217
O 0.283 1.402 -2.555
O 0.809 -0.725 -3.034
C -3.076 0.161 1.474
O -3.210 1.119 0.741
H 2.323 -1.687 -1.410
H 2.568 -1.107 0.333
H 1.051 2.114 -0.227
H 1.665 1.009 1.029
H 0.299 -0.616 1.750
H -1.837 -1.298 2.522
H 0.427 -0.440 -3.874
H -3.962 -0.323 1.921

19
transition state, 1.21 eV above the reactant
C 0.890 -0.972 -0.130
C 0.891 0.298 -0.686
C 1.283 1.385 0.105
O -0.027 1.469 1.426
C -0.175 0.318 1.943
C -0.776 -0.760 1.290
C 0.179 0.599 -1.948
O 0.063 1.698 -2.423
O -0.272 -0.515 -2.566
C -1.852 -0.606 0.290
O -2.063 0.382 -0.375
H 0.512 -1.813 -0.694
H 1.584 -1.206 0.663
H 1.160 2.379 -0.299
H 2.076 1.253 0.826
H 0.326 0.110 2.896
H -0.799 -1.696 1.838
H -0.732 -0.205 -3.356
H -2.500 -1.495 0.190

19
product, -0.63 eV relative to the reactant
C 0.499 -0.901 0.050
C 0.808 0.377 -0.687
C 1.452 1.407 -0.133
O -0.967 1.038 2.624
C -0.294 0.124 2.216
C -0.663 -0.757 1.043
C 0.398 0.529 -2.115
O 0.261 1.580 -2.683
O 0.251 -0.657 -2.737
C -1.957 -0.297 0.411
O -2.081 -0.105 -0.772
H 0.255 -1.686 -0.659
H 1.382 -1.225 0.605
H 1.623 2.309 -0.701
H 1.814 1.369 0.885
H 0.666 -0.132 2.699
H -0.861 -1.745 1.480
H -0.018 -0.449 -3.639
H -2.800 -0.154 1.104

Bond lengths, start to saddle to product (Å; atoms in order): C3-O4 1.43, 1.86, 3.69; C1-C6 4.67, 2.20, 1.53